Lowest calculated barriers found (gas phase, electronic energies; reactants and products apart; closed-shell steps only; from a machine-learned potential)

Reactions of C1NC2CN1C2.S=NC1OCO1
- C1OC([N-]S[NH+]2CN3CC2C3)O1: activation energy -3 ± 2 kcal/mol   reaction energy -16 ± 2 kcal/mol

* * *

Reactions of FCC1NCCN1
- C1=NCCNC1.F: activation energy 58 ± 1 kcal/mol   reaction energy 6 ± 1 kcal/mol
- NCC/N=C/CF: activation energy 63 ± 1 kcal/mol   reaction energy 7 ± 1 kcal/mol
- NCC/N=C\CF: activation energy 67 ± 1 kcal/mol   reaction energy 9 ± 1 kcal/mol
- C=C1NCCN1.F: activation energy 68 ± 1 kcal/mol   reaction energy 2 ± 1 kcal/mol
- C1=NCCN1.CF: activation energy 79 ± 1 kcal/mol   reaction energy 10 ± 1 kcal/mol
- FCC1N[CH-]C[NH2+]1: activation energy 80 ± 1 kcal/mol   reaction energy 71 ± 1 kcal/mol
- C1N[C@H]2C[C@@H]1N2.F: activation energy 94 ± 1 kcal/mol   reaction energy 23 ± 1 kcal/mol
- C=NC(CF)NC: activation energy 101 ± 1 kcal/mol   reaction energy 12 ± 1 kcal/mol

* * *

Reactions of COC(NC=N)(OC)C(C)C
- COC(/N=C/N)(OC)C(C)C: activation energy 45 ± 1 kcal/mol   reaction energy -4 ± 1 kcal/mol
- CO.CO/C(=N/C=N)C(C)C: activation energy 49 ± 1 kcal/mol   reaction energy 9 ± 1 kcal/mol
- C#N.CO.COC(=N)C(C)C: activation energy 57 ± 1 kcal/mol   reaction energy 19 ± 1 kcal/mol
- CNC=N.COC(=O)C(C)C: activation energy 72 ± 1 kcal/mol   reaction energy -15 ± 1 kcal/mol
- CCC.COC(=NC=N)OC: activation energy 94 ± 1 kcal/mol   reaction energy 9 ± 1 kcal/mol

* * *

Reactions of C#CC=C.CBC
- C#CC(C)B(C)C: activation energy 4 ± 1 kcal/mol   reaction energy -33 ± 1 kcal/mol
- C#CCCB(C)C: activation energy 5 ± 1 kcal/mol   reaction energy -32 ± 1 kcal/mol
- C=C/C=C/B(C)C: activation energy 6 ± 1 kcal/mol   reaction energy -51 ± 1 kcal/mol
- C#CC(C)CBC: activation energy 24 ± 1 kcal/mol   reaction energy -22 ± 1 kcal/mol
- CC=C=CB(C)C: activation energy 31 ± 1 kcal/mol   reaction energy -42 ± 1 kcal/mol
- C=C=CCB(C)C: activation energy 32 ± 1 kcal/mol   reaction energy -34 ± 1 kcal/mol
- C=C/C(C)=C\BC: activation energy 45 ± 1 kcal/mol   reaction energy -43 ± 1 kcal/mol

* * *

Reactions of C#Cc1ccc(Cl)cc1.C=CO
- C=C(CC=O)c1ccc(Cl)cc1: activation energy 28 ± 1 kcal/mol   reaction energy -44 ± 1 kcal/mol
- O=CC/C=C/c1ccc(Cl)cc1: activation energy 29 ± 1 kcal/mol   reaction energy -45 ± 1 kcal/mol
- C#CC1=CC=C(Cl)CC1CC=O: activation energy 43 ± 1 kcal/mol   reaction energy -2 ± 1 kcal/mol
- C#CC1=CC=C(Cl)C(CC=O)C1: activation energy 44 ± 1 kcal/mol   reaction energy -2 ± 1 kcal/mol
- C#C[C@@]1(CC=O)C=C[C@@H](Cl)C=C1: activation energy 70 ± 2 kcal/mol   reaction energy 9 ± 1 kcal/mol

* * *

Reactions of C=C(C)OC(C)C(=C)C
- C/C=C(/C)CCC(C)=O: activation energy 34 ± 1 kcal/mol   reaction energy -17 ± 1 kcal/mol
- CC1=C(C)OC(C)CC1: activation energy 71 ± 1 kcal/mol   reaction energy -21 ± 1 kcal/mol
- CC1=CC(C)(C)C(C)O1: activation energy 90 ± 1 kcal/mol   reaction energy -20 ± 1 kcal/mol

* * *

Reactions of C#CC(N)=O.CN(C)C
- CN(C)CC=C=C(N)O: activation energy 61 ± 1 kcal/mol   reaction energy -2 ± 1 kcal/mol
- C#CC(N)(OC)N(C)C: activation energy 78 ± 1 kcal/mol   reaction energy 8 ± 1 kcal/mol

* * *

Reactions of C#CF.C=COC
- COC(C)C#CF: activation energy 61 ± 1 kcal/mol   reaction energy -23 ± 1 kcal/mol